Computed reactions, easiest found (electronic energies, gas phase; reactants and products apart; from a machine-learned potential, ±3 kJ/mol)

# C=C(C)c1ccc[nH]1.CN=[N+]=[N-]
- CN1CC(C)(c2ccc[nH]2)N=N1: Ea = 85 kJ/mol, reaction energy -110 kJ/mol  ([3+2] cycloaddition)
- CN1N=NCC1(C)c1ccc[nH]1: Ea = 85 kJ/mol, reaction energy -109 kJ/mol  ([3+2] cycloaddition)
- C=C(C)C1=C[C@@H]2[C@@H](N=NN2C)N1: Ea = 122 kJ/mol, reaction energy -35 kJ/mol  ([3+2] cycloaddition)

# CC(=O)Nc1ccc[nH]1.CN=[N+]=[N-]
- CC(=O)N[C@@]12NC=C[C@@H]1N=NN2C: Ea = 120 kJ/mol, reaction energy -31 kJ/mol  ([3+2] cycloaddition)
- CC(=O)NC1=C[C@@H]2[C@@H](N=NN2C)N1: Ea = 121 kJ/mol, reaction energy -32 kJ/mol  ([3+2] cycloaddition)

# C=COC.c1c[nH]c(-c2cccs2)c1
- CO[C@@H]1C[C@H]2C=CNC2=C2SC=C[C@H]21: Ea = 164 kJ/mol, reaction energy 1 kJ/mol  ([4+2] cycloaddition)

# C=COC.Fc1ccc(-c2ccc[nH]2)cc1
- CO[C@@H]1C[C@]2(F)C=C[C@@]1(c1ccc[nH]1)C=C2: Ea = 163 kJ/mol, reaction energy 13 kJ/mol  ([4+2] cycloaddition)
- C=C(OC)C1C=C(F)C=C/C1=C1\CC=CN1: Ea = 373 kJ/mol, reaction energy 88 kJ/mol  (addition)

# C=COC.ClCc1ccc[nH]1
- CO[C@@H](C)[C@@H]1C=CN=C1CCl: Ea = 161 kJ/mol, reaction energy -30 kJ/mol  (addition)
- CO[C@@H](C)[C@H]1C=CN=C1CCl: Ea = 173 kJ/mol, reaction energy -33 kJ/mol  (addition)
- COCCC1C=NC(CCl)=C1: Ea = 243 kJ/mol, reaction energy -19 kJ/mol  (addition)
- COCCC1(CCl)C=C=CN1: Ea = 424 kJ/mol, reaction energy 218 kJ/mol  (addition)

# C=COC.c1cc[nH]c1
- CO[C@@H]1C[C@@H]2C=C[C@H]1N2: Ea = 151 kJ/mol, reaction energy -6 kJ/mol  ([4+2] cycloaddition)
- CO[C@@H](C)[C@H]1C=CN=C1: Ea = 182 kJ/mol, reaction energy -20 kJ/mol  (addition)
- CO[C@@H](C)[C@@H]1C=CC=N1: Ea = 207 kJ/mol, reaction energy -36 kJ/mol  (addition)
- COCCC1C=CN=C1: Ea = 246 kJ/mol, reaction energy -13 kJ/mol  (addition)
- C=C(OC)C1C=CCN1: Ea = 260 kJ/mol, reaction energy 13 kJ/mol  (addition)
- CO/C=C/C1C=CCN1: Ea = 264 kJ/mol, reaction energy 22 kJ/mol  (addition)
- C=COCC1C=CCN1: Ea = 283 kJ/mol, reaction energy 24 kJ/mol  (addition)

# C=CCc1ccc[nH]1.C=COC
- COCCC/C=C\c1ccc[nH]1: Ea = 160 kJ/mol, reaction energy -95 kJ/mol  (addition)
- C=CCc1cccn1CCOC: Ea = 344 kJ/mol, reaction energy -61 kJ/mol  (addition)

# C=COC.NC(=O)c1ccc[nH]1
- CO[C@@H](C)[C@@H]1C=NC(C(N)=O)=C1: Ea = 172 kJ/mol, reaction energy -18 kJ/mol  (addition)
- CO[C@@H]1C[C@H]2C=CNC2=C(N)O1: Ea = 192 kJ/mol, reaction energy 60 kJ/mol  ([4+2] cycloaddition)
- COCCC1C=NC(C(N)=O)=C1: Ea = 248 kJ/mol, reaction energy -11 kJ/mol  (addition)
- CO[C@@H](C)[C@]1(C(N)=O)C=C=CN1: Ea = 384 kJ/mol, reaction energy 226 kJ/mol  (addition)

# C=Cc1ccc[nH]1.CN
- CNCCc1ccc[nH]1: Ea = 211 kJ/mol, reaction energy -76 kJ/mol  (addition)

# CC(=O)Oc1ccc[nH]1.CN
- CNC(C)=O.Oc1ccc[nH]1: Ea = 118 kJ/mol, reaction energy -24 kJ/mol
- CNC(C)(O)Oc1ccc[nH]1: Ea = 127 kJ/mol, reaction energy -9 kJ/mol  (addition)
- CNC1(OC(C)=O)C=CCN1: Ea = 239 kJ/mol, reaction energy -14 kJ/mol  (addition)

# BC.N#CCc1ccc[nH]1
- CBN=CCc1ccc[nH]1: Ea = 19 kJ/mol, reaction energy -164 kJ/mol  (addition)
- CBC1CC=C(CC#N)N1: Ea = 40 kJ/mol, reaction energy -28 kJ/mol  (addition)
- C[BH-]1[NH+]=CC=CC1CC#N: Ea = 157 kJ/mol, reaction energy -124 kJ/mol
- [BH2-]1CN[C]CC2=[NH+]C=CC12: Ea = 324 kJ/mol, reaction energy 121 kJ/mol

# BC.ClCc1ccc[nH]1
- CBC1C=C(CCl)NC1: Ea = 39 kJ/mol, reaction energy -42 kJ/mol  (addition)
- CB[C@@H]1C=C[C@@H](CCl)N1: Ea = 123 kJ/mol, reaction energy -14 kJ/mol  (addition)
- CBC1(CCl)C=CCN1: Ea = 133 kJ/mol, reaction energy -18 kJ/mol  (addition)